Loss of hydrogen bromide, calculated (gas phase, no zero-point energy; products apart; closed-shell steps only; from a machine-learned potential, ±0.03 eV)

reaction energy in eV
CCC(O)CC(=O)Br | Br.CCC(O)C=C=O | +1.37
CC(C)(Br)C(N)CS | Br.CC(C)=C(N)CS | +0.78
OC[C@](S)(Br)O[C@@H]1CN1 | Br.OCC(=S)OC1CN1 | +0.49
N[C@]12C[C@H]1C(Br)=C(F)C[C@H]2Br | Br.N[C@@]12C=CC(F)=C(Br)[C@@H]1C2 | +0.69
O=C1OCCCC1Br | Br.O=C1C=CCCO1 | +0.60
CC1(Br)OOO1 | Br.C=C1OOO1 | +0.97